Computed reactions, easiest found (electronic energies, gas phase; reactants and products apart; machine-learned potential)

reaction, reaction energy, barrier (eV)
CC(=O)OC=O.c1c[nH]cn1 -> C[C@]1(OC=O)O[C@H]2C=N[C@@H]1N2 | 0.86 ± 0.03 | 1.68 ± 0.03
CC(=O)OC=O.c1c[nH]cn1 -> CC(=O)O[C@H](O)[C@@H]1C=NC=N1 | -0.01 ± 0.03 | 1.80 ± 0.03
CC(=O)OC=O.c1c[nH]cn1 -> C[C@](O)(OC=O)[C@H]1C=NC=N1 | 0.20 ± 0.03 | 1.97 ± 0.03
CC(=O)OC=O.c1c[nH]cn1 -> CC(=O)OC(O)n1ccnc1 | -0.54 ± 0.03 | 2.16 ± 0.03
CC(=O)OC=O.c1c[nH]cn1 -> CC(O)(OC=O)n1ccnc1 | -0.34 ± 0.03 | 2.32 ± 0.03
O=CCO.c1c[nH]cn1 -> OC[C@H]1O[C@H]2C=N[C@@H]1N2 | 0.57 ± 0.03 | 1.35 ± 0.03
O=CCO.c1c[nH]cn1 -> O/C=C/OC1CN=CN1 | 0.53 ± 0.03 | 2.07 ± 0.03
O=CCO.c1c[nH]cn1 -> O=C(CO)C1N=CCN1 | -0.05 ± 0.03 | 2.22 ± 0.03
O=CCO.c1c[nH]cn1 -> O=C(CO)C1C=NCN1 | 0.00 ± 0.03 | 2.27 ± 0.03
C#CC=O.c1c[nH]cn1 -> C1=CO[C@H]2N=CN[C@H]2C=1 | 0.67 ± 0.03 | 1.46 ± 0.03
C#CC=O.c1c[nH]cn1 -> C1=CO[C@H]2NC=N[C@H]2C=1 | 0.54 ± 0.03 | 1.47 ± 0.03
C#CC=O.c1c[nH]cn1 -> C#C[C@H](O)[C@H]1C=NC=N1 | -0.05 ± 0.03 | 1.60 ± 0.03
C#CC=O.c1c[nH]cn1 -> O=C/C=C/C1C=NC=N1 | -1.14 ± 0.03 | 2.15 ± 0.03
C#CC=O.c1c[nH]cn1 -> C#CC(=O)C1N=CCN1 | -0.03 ± 0.03 | 2.26 ± 0.03
C=O.c1c[nH]cn1 -> C1=N[C@H]2CO[C@@H]1N2 | 0.34 ± 0.02 | 1.12 ± 0.02
C=O.c1c[nH]cn1 -> OCC1C=NC=N1 | -0.20 ± 0.02 | 1.53 ± 0.02
C=O.c1c[nH]cn1 -> OCn1ccnc1 | -0.76 ± 0.02 | 1.79 ± 0.02
C=O.c1c[nH]cn1 -> O=CC1N=CCN1 | -0.08 ± 0.02 | 2.16 ± 0.02
C=O.c1c[nH]cn1 -> O=CC1C=NCN1 | -0.03 ± 0.02 | 2.17 ± 0.02
C=CC(=C)C.CC(=O)CC=O -> CC(=O)CC1CC(C)=CCO1 | -1.20 ± 0.02 | 1.04 ± 0.02
C=CC(=C)C.CC(=O)CC=O -> C=CC(=C)CC(O)CC(C)=O | -0.68 ± 0.02 | 1.20 ± 0.02
C=CC(=C)C.CC(=O)CC=O -> CC1=CCC(C)(CC=O)OC1 | -0.96 ± 0.02 | 1.41 ± 0.02
C=CC(=C)C.CC(=O)CC=O -> C=CC(C)(C)C(=O)CC(C)=O | -1.15 ± 0.02 | 2.30 ± 0.03
C=CC(=C)C.CC(=O)CC=O -> C/C=C(/C)CCC(=O)CC=O | -0.88 ± 0.02 | 2.46 ± 0.09
C=CC(=C)C.CC(=O)CC=O -> C=C(O)CC=O.C=CC(=C)C | 0.44 ± 0.02 | 2.99 ± 0.02
C=CC(=C)C.COc1ccc(C=O)cc1 -> C=C(C)[C@H]1C[C@H]2C=C(C=O)[C@@H]1C=C2OC | 0.08 ± 0.03 | 1.66 ± 0.03
C=CC(=C)C.COc1ccc(C=O)cc1 -> C=C(C)[C@H]1C[C@@H]2C=C(OC)C=CC2=CO1 | 0.27 ± 0.03 | 1.74 ± 0.03
C=CC(=C)C.COc1ccc(C=O)cc1 -> COc1ccc(C(=O)CC=C(C)C)cc1 | -1.12 ± 0.03 | 2.04 ± 0.03
C=CC(=C)C.COc1ccc(C=O)cc1 -> C=C(C)/C=C\C1C=C(OC)CC=C1C=O | 0.44 ± 0.03 | 2.88 ± 0.03
C=CC(=C)C.O=CC(=O)O -> CC1=CCOC(C(=O)O)C1 | -1.25 ± 0.02 | 0.86 ± 0.02
C=CC(=C)C.O=CC(=O)O -> C=CC(C)(C)OC(=O)C=O | -0.49 ± 0.02 | 1.36 ± 0.02
C=CC(=C)C.O=CC(=O)O -> C=C=C(C)CC(O)C(=O)O | -0.32 ± 0.02 | 1.51 ± 0.02
C=CC(=C)C.O=CC(=O)O -> CC(C)=CCC(=O)C(=O)O | -1.15 ± 0.02 | 1.59 ± 0.02
C=CC(=C)C.O=CC(=O)O -> C=C(C)CCOC(=O)C=O | -0.47 ± 0.02 | 1.72 ± 0.02
C=CC(=C)C.O=CCl -> C=CC(=C)CC(O)Cl | -0.48 ± 0.02 | 1.20 ± 0.03
C=CC(=C)C.O=CCl -> C=CC(C)(C=O)CCl | -0.61 ± 0.02 | 1.78 ± 0.03
C=CC(=C)C.O=CCl -> C=C=C(C)CC(O)Cl | 0.07 ± 0.02 | 1.83 ± 0.03